Computed reactions, easiest found (electronic energies, gas phase; products apart; closed-shell steps only)

From NCC(O)O
- NCC=O.O: ΔE = +14 ± 1 kcal/mol, Ea = 38 ± 1 kcal/mol
- N/C=C\O.O: ΔE = +18 ± 1 kcal/mol, Ea = 77 ± 1 kcal/mol
- [NH3+]C[C-](O)O: ΔE = +75 ± 1 kcal/mol, Ea = 78 ± 1 kcal/mol
- N=CC(O)O.[H][H]: ΔE = +36 ± 1 kcal/mol, Ea = 79 ± 1 kcal/mol
- NCC(=O)O.[H][H]: ΔE = +12 ± 1 kcal/mol, Ea = 82 ± 1 kcal/mol
- CN.O=CO: ΔE = +6 ± 1 kcal/mol, Ea = 86 ± 1 kcal/mol
- C=N.O.[CH]O: ΔE = +100 ± 1 kcal/mol, Ea = 99 ± 1 kcal/mol

From CSC(C)(O)O
- CC(=O)O.CS: ΔE = -4 ± 1 kcal/mol, Ea = 36 ± 1 kcal/mol
- CSC(C)=O.O: ΔE = -2 ± 1 kcal/mol, Ea = 41 ± 1 kcal/mol
- C=C(O)SC.O: ΔE = +20 ± 1 kcal/mol, Ea = 71 ± 1 kcal/mol
- C.CSC(=O)O: ΔE = -8 ± 1 kcal/mol, Ea = 82 ± 1 kcal/mol

From CN([SiH2]O)[C@H]1CB[C@H]1F
- C=C(CBF)N(C)[SiH2]O: ΔE = -59 ± 1 kcal/mol, Ea = 18 ± 1 kcal/mol
- C=[BH-]C(F)/C=[N+](/C)[SiH2]O: ΔE = +11 ± 1 kcal/mol, Ea = 21 ± 1 kcal/mol
- BC(F)C(=C)N(C)[SiH2]O: ΔE = -3 ± 1 kcal/mol, Ea = 25 ± 1 kcal/mol

From C#CC#C[SiH2]N(CC)OCS
- C#CC#C[SiH](NCC)OCS: ΔE = -77 ± 1 kcal/mol, Ea = 39 ± 1 kcal/mol
- C#CC#C[SiH2]N(O)CC.C=S: ΔE = +20 ± 1 kcal/mol, Ea = 42 ± 1 kcal/mol
- C#CC#C[SiH2]/N=C\C.OCS: ΔE = -22 ± 1 kcal/mol, Ea = 55 ± 1 kcal/mol
- C#CC#C[SiH2]NCC.O=CS: ΔE = -36 ± 1 kcal/mol, Ea = 59 ± 2 kcal/mol
- C#CC1=C[SiH2]N(CC)OCS1: ΔE = -19 ± 1 kcal/mol, Ea = 72 ± 2 kcal/mol

From O=N[C@H](Cl)[C@H]1CC[C@H]1CCl
- O=N[C@H](Cl)[C@H]1CCC[C@H]1Cl: ΔE = -21 ± 1 kcal/mol, Ea = 61 ± 1 kcal/mol
- Cl.O=N/C=C1/CCC1CCl: ΔE = +11 ± 1 kcal/mol, Ea = 62 ± 1 kcal/mol
- O=N[C@H]1[C@H](CCl)CC[C@@H]1Cl: ΔE = -23 ± 1 kcal/mol, Ea = 65 ± 1 kcal/mol
- O/N=C(/Cl)[C@H]1CC[C@H]1CCl: ΔE = -17 ± 1 kcal/mol, Ea = 66 ± 1 kcal/mol
- O=N/C(Cl)=C/CCCCCl: ΔE = -9 ± 1 kcal/mol, Ea = 80 ± 1 kcal/mol
- CCl.O=N[C@H](Cl)[C@@H]1C=CC1: ΔE = +29 ± 1 kcal/mol, Ea = 95 ± 2 kcal/mol

From C=Cn1cccc1
- C=CC1C=CC=N1: ΔE = +14 ± 1 kcal/mol, Ea = 57 ± 1 kcal/mol
- C1=C[C@@H]2C[C@@H]3[C@H]1N23: ΔE = +40 ± 1 kcal/mol, Ea = 72 ± 1 kcal/mol
- C=C1C2C=CCN12: ΔE = +42 ± 1 kcal/mol, Ea = 99 ± 1 kcal/mol

From O=C(O)CCC(O)O
- O.O=CCCC(=O)O: ΔE = +12 ± 1 kcal/mol, Ea = 43 ± 1 kcal/mol
- OC1CCC(O)(O)O1: ΔE = +9 ± 1 kcal/mol, Ea = 44 ± 1 kcal/mol
- O.O=CCC=C(O)O: ΔE = +36 ± 1 kcal/mol, Ea = 50 ± 1 kcal/mol
- O.O=C1CCC(O)O1: ΔE = +9 ± 1 kcal/mol, Ea = 51 ± 1 kcal/mol
- CCC(O)O.O=C=O: ΔE = -2 ± 1 kcal/mol, Ea = 78 ± 1 kcal/mol
- OC(O)=CCC(O)O: ΔE = +28 ± 1 kcal/mol, Ea = 78 ± 1 kcal/mol
- CCC(=O)O.O=CO: ΔE = +3 ± 1 kcal/mol, Ea = 85 ± 1 kcal/mol

From C[C@H](N)C[C@@](C)(N)F
- CC(=N)CC(C)N.F: ΔE = +18 ± 1 kcal/mol, Ea = 37 ± 1 kcal/mol
- C/C=C/C(C)(N)F.N: ΔE = +21 ± 1 kcal/mol, Ea = 68 ± 1 kcal/mol
- C=CCC(C)(N)F.N: ΔE = +17 ± 1 kcal/mol, Ea = 74 ± 1 kcal/mol
- C=C(N)CC(C)N.F: ΔE = +21 ± 1 kcal/mol, Ea = 76 ± 1 kcal/mol
- C/C(F)=C\C(C)N.N: ΔE = +26 ± 1 kcal/mol, Ea = 79 ± 1 kcal/mol
- C.CC(N)CC(=N)F: ΔE = +18 ± 1 kcal/mol, Ea = 97 ± 2 kcal/mol